Computed activation energies (gas phase, no zero-point energy; ±0.6 kcal/mol)

reaction, barrier (kcal/mol)
CC(=O)CCC(N)(O)P(C)C -> CP(C)[C@]1(N)CC[C@](C)(O)O1 | 37.4
CC(=O)CCC(N)(O)P(C)C -> CC(=O)CCC(=O)P(C)C.N | 41.4
CC(=O)CCC(N)(O)P(C)C -> CC(=O)CCC(=N)P(C)C.O | 52.2
CC(=O)CCC(N)(O)P(C)C -> CC(=O)CCC(N)=O.CPC | 65.5
CC(=O)CCC(N)(O)P(C)C -> C=C(O)CCC(N)(O)P(C)C | 72.6
CC(=O)CCC(N)(O)P(C)C -> CCC(C)=O.CP(C)C(N)=O | 75.7
CC(=O)OCC(N)(O)F -> CC(=O)OCC(N)=O.F | 22.5
CC(=O)OCC(N)(O)F -> CC(=O)OCC(=O)F.N | 35.9
CC(=O)OCC(N)(O)F -> CC(=O)OCC(=N)O.F | 37.9
CC(=O)OCC(N)(O)F -> C[C@]1(O)N[C@@](O)(F)CO1 | 51.4
CC(=O)OCC(N)(O)F -> CC(=O)OC(N)(F)CO | 58.9
CC(=O)OCC(N)(O)F -> CC(=O)OCC(=N)F.O | 63.0
CC(=O)NC(C)(N)O -> CC(=N)O.CC(N)=O | 23.5
CC(=O)NC(C)(N)O -> C/C(O)=N\C(C)(N)O | 53.1
CC(N)(O)CC#N -> CC(=O)CC#N.N | 41.2
CC(N)(O)CC#N -> C=C=N.CC(=N)O | 52.7
CC(N)(O)CC#N -> C/C(N)=C\C#N.O | 56.9
CC(N)(O)CC#N -> CC(=N)CC#N.O | 57.8
CC(N)(O)CC#N -> C=C(N)CC#N.O | 62.1
CC(N)(O)CC#N -> CC#N.CC(=N)O | 71.6
C#CCCC(N)(O)Br -> Br.C#CCCC(N)=O | 7.9
C#CCCC(N)(O)Br -> C#CCCC(=O)Br.N | 38.7
C#CCCC(N)(O)Br -> C#CCCC(=N)Br.O | 62.5
NC(O)(CCO)CCCl -> N.O=C(CCO)CCCl | 38.2
NC(O)(CCO)CCCl -> N=C(CCO)CCCl.O | 55.5
NC(O)(CCO)CCCl -> N/C(=C/CCl)CCO.O | 62.7
NC(O)(CCO)CCCl -> N/C(=C\CO)CCCl.O | 65.3
NC(O)(CCO)CCCl -> C=CC(N)(O)CCCl.O | 71.9
NC(O)(CCO)CCCl -> CCCl.NC(=O)CCO | 76.3